Easiest computed reactions found for NCC(=O)F, by partner (gas phase, electronic energies; relative to the pair in contact; products in contact; machine-learned potential, ±0.5 kcal/mol)

| partner | products | barrier (kcal/mol) | reaction energy (kcal/mol) |
|---|---|---|---|
| fluoride | F.N/C=C(/[O-])F | 1.8 | -0.3 |
| methanethiolate | CSC([O-])(F)CN | 2.6 | -5.6 |
| ammonium | N.[NH3+]CC(=O)F | 3.8 | 3.2 |
| dihydrogen phosphate | NCC(O)(F)OP(=O)([O-])O | 4.6 | -3.8 |
| cyanide | N#CC([O-])(F)CN | 5.0 | -3.1 |
| acetaldehyde enolate | C=CO.N/C=C(\[O-])F | 7.5 | 3.8 |